Calculated relative energies of isomers, kcal/mol (gas phase, electronic energies; best shapes found; ±0.6 kcal/mol)

isomer,energy
C=C1NCCOCS1,0
C=COCSC(C)=N,4
N[C@]12CSCO[C@H]1C2,6
C=COCSC(=C)N,10
C=COC[SH+]C(=C)[NH-],68